Loss of water: 25 computed examples (electronic energies, gas phase; products apart; closed-shell steps only; ±0.6 kcal/mol)

reaction energy in kcal/mol
- C=C(O)C(=C)CC(C)C → C#CC(=C)CC(C)C.O: 29
- CC(N)(N)O → CC(=N)N.O: 8
- CS(=O)CC(N)(O)C(F)(F)F → CS(=O)CC(=N)C(F)(F)F.O: 19
- CC(=O)CC(N)(O)CN(C)C → CC(=O)/C=C(\N)CN(C)C.O: 4
- C=C(C)CC(N)O → C=C(C)/C=C\N.O: 13
- NC(O)CCF → N/C=C/CF.O: 15
- CC(N)(O)c1ccccc1 → CC(=N)c1ccccc1.O: 10
- Cc1ccc(C(C)(N)O)cc1 → CC(=N)c1ccc(C)cc1.O: 10
- NC(O)(Cl)CCF → N/C(Cl)=C\CF.O: 20
- C#CCC(N)(O)CS(C)(=O)=O → C#CCC(=N)CS(C)(=O)=O.O: 15
- CN(C)CC(N)(O)F → CN(C)CC(=N)F.O: 18
- CC(N)(O)[Si](C)(C)C → C=C(N)[Si](C)(C)C.O: 11
- NC(O)(CCCl)c1ccco1 → N=C(CCCl)c1ccco1.O: 8
- C=C(C)CC(N)(O)C1CC1 → C=C(C)CC(=N)C1CC1.O: 10
- CCC(N)(O)CBr → CC/C(N)=C/Br.O: 14
- NC(O)(O)C[SiH3] → N/C(O)=C/[SiH3].O: 14
- CP(C)C(N)(O)CF → CP(C)C(=N)CF.O: 12
- Cc1ccc(CC(N)(O)CCl)cc1 → Cc1ccc(CC(=N)CCl)cc1.O: 14
- CCC(C)(N)O → CCC(C)=N.O: 11
- C=CCC(N)O → C=C/C=C\N.O: 11
- CC(=O)NCC(N)(O)B(O)O → CC(=O)NCC(=N)B(O)O.O: 15
- NC(O)CCl → N/C=C/Cl.O: 19
- NC(O)CB(O)O → N=CCB(O)O.O: 12
- CC(N)(O)c1cccs1 → C=C(N)c1cccs1.O: 12
- C#CC(N)(O)CCCO → C#CC(=N)CCCO.O: 10